Computed reactions, easiest found (gas phase, no zero-point energy; products apart; from a machine-learned potential)

Start: C=C=C(OC)OCC(C)=O

| product | reaction energy (eV) | barrier (eV) |
|---|---|---|
| C=CC1(OC)OC=C(C)O1 | -1.01 ± 0.02 | 1.34 ± 0.02 |
| C=O.CC#COCC(C)=O | 0.83 ± 0.02 | 2.37 ± 0.02 |
| C=C(C)C(=O)OCC(C)=O | -2.49 ± 0.02 | 2.57 ± 0.02 |

Start: N[C@H]1[C@@H]2CCN12

| product | reaction energy (eV) | barrier (eV) |
|---|---|---|
| N=CC1CCN1 | -0.61 ± 0.02 | 2.27 ± 0.02 |
| NCC1CC=N1 | -0.61 ± 0.02 | 2.30 ± 0.02 |
| C=CC(N)N=C | -0.72 ± 0.02 | 2.49 ± 0.09 |

Start: C#C/C(CC)=N\C#CC

| product | reaction energy (eV) | barrier (eV) |
|---|---|---|
| CCC1=C=CC(C)=C=N1 | -0.18 ± 0.03 | 0.96 ± 0.03 |
| C#C/C(=C/C)NC#CC | 0.29 ± 0.03 | 3.11 ± 0.03 |